[1,5] shift of a group, calculated (gas phase, electronic energies; closed-shell steps only; machine-learned potential)

(barrier, reaction energy; eV)
C=CC(=C=NC)C(Cl)OC → CC/C=C(\C#N)C(Cl)OC: 2.28 ± 0.09, -1.32 ± 0.03
CN1CC=C(O)C(Br)=N1 → CC1CN=NC(Br)=C1O: 2.85 ± 0.03, 0.00 ± 0.03
CC/C(=C(/C)C=N)C(C)C → C=C(/C(C)=C\NC)C(C)C: 3.21 ± 0.03, +0.44 ± 0.03
C=C(/C=N\C(O)F)CC → CC/C(=C/N=C/O)CF: 1.83 ± 0.03, -0.14 ± 0.03
COC1=CC(C)=NC1N → COC1(N)C=NC(C)=C1: 1.98 ± 0.03, +0.45 ± 0.03
N#CC(=C=O)/C(F)=C1\CS1 → N#CC1=C(F)C(=S)CC1=O: 1.37 ± 0.09, -1.56 ± 0.03
C=C/C(Br)=C1\C(C)CC1(C)C → CC/C=C(/Br)C1=CCC1(C)C: 3.09 ± 0.03, +0.23 ± 0.03
COC1N=C2CC2=CO1 → COC1OC=NC2=C1C2: 2.65 ± 0.03, -0.06 ± 0.03
C[C@@H]1C[C@@]1(F)C#CN=C=O → CC1CC(=O)N=C=C=C1F: 3.05 ± 0.03, +0.14 ± 0.03
C[C@@H]1C[C@@]1(F)C#CN=C=O → CC1CC1=C=C=NC(=O)F: 2.92 ± 0.03, +0.51 ± 0.03
C=CC(F)=C=C(F)PN → NPC#C/C(F)=C\CF: 2.38 ± 0.03, -0.22 ± 0.03